Computed activation energies (gas phase, electronic energies; relative to separate molecules; closed-shell steps only; machine-learned potential)

reaction, barrier (kcal/mol)
NOC1CN=NSC1=C=C=O>>O=C=C([NH2+][O-])C1=CCN=NS1,28.4 ± 0.8
NOC1CN=NSC1=C=C=O>>NC(=O)C#CS/N=N\CC=O,36.2 ± 0.8
NOC1CN=NSC1=C=C=O>>NOC1=C(C=C=O)SN=NC1,46.8 ± 0.8
NOC1CN=NSC1=C=C=O>>NOC1C#CC(=O)N(N=S)C1,73.1 ± 0.9
CC/C=C/NO.Cc1csnc1F>>CC[C@H](/C=N\O)[C@]1(C)CSN=C1F,36.0 ± 0.9
CC/C=C/NO.Cc1csnc1F>>C=C1C(F)=NS[C@H]1[C@H](CC)CNO,45.1 ± 0.9
CC/C=C/NO.Cc1csnc1F>>CC[C@H](/C=N\O)N1SC=C(C)[C@H]1F,50.5 ± 0.9
CC/C=C/NO.Cc1csnc1F>>CCC/C=N\O.Cc1csnc1F,75.2 ± 0.9
CCC([SiH3])C(C)(C)C=S>>CCC1[SiH2]SCC1(C)C,35.8 ± 0.6
CCC([SiH3])C(C)(C)C=S>>C/C=C(\[SiH3])C(C)(C)CS,51.4 ± 0.6
CCC([SiH3])C(C)(C)C=S>>C=C(C)C([SiH3])CC.C=S,65.4 ± 2.1
CCC([SiH3])C(C)(C)C=S>>C.C=C([SiH3])C(C)(C)C=S,92.4 ± 2.1
C=C1OCC2=C(CO)C12>>C=C1[C@H]2C(=O)C[C@@]12CO,36.6 ± 2.0
C=C1OCC2=C(CO)C12>>C[C@@]12OCC3=C(CO1)[C@H]32,46.3 ± 0.4
OC#CC(F)=S>>O=C=C=C(F)S,28.6 ± 0.4
OC#CC(F)=S>>OC1=C(F)C1=S,54.1 ± 0.4
CN/C=C/CS.N=c1occn1O>>CN[C@H](/C=C/S)[C@@H]1CN(O)C(=N)O1,35.2 ± 0.9
CN/C=C/CS.N=c1occn1O>>C/N=C\[C@H](CS)[C@H]1COC(=N)N1O,35.9 ± 0.9
CN/C=C/CS.N=c1occn1O>>CN[C@H](/C=C/S)[C@H]1COC(=N)N1O,35.9 ± 0.9
CN/C=C/CS.N=c1occn1O>>C/N=C\[C@H](CS)[C@H]1CN(O)C(=N)O1,37.2 ± 0.9
CN/C=C/CS.N=c1occn1O>>C/N=C\[C@H](CS)[C@]1(N)OC=CN1O,38.6 ± 0.9
CN/C=C/CS.N=c1occn1O>>C/N=C\[C@H](CS)[C@@]1(N)OC=CN1O,39.9 ± 0.9
CN/C=C/CS.N=c1occn1O>>CNCC(CS)/N=c1\occn1O,70.9 ± 1.0
C[C@H]1NC(=O)[C@]1(C)Cl>>CC(Cl)=C=O.CC=N,58.2 ± 0.6
C[C@H]1NC(=O)[C@]1(C)Cl>>C[C@H]1N2C(=O)[C@@]12C.Cl,68.7 ± 0.6
C[C@]12C[C@H](C(=O)[C@H]1C#N)[C@H]2Cl>>C=CC(=O)C(C#N)/C(C)=C/Cl,63.8 ± 2.1
C[C@]12C[C@H](C(=O)[C@H]1C#N)[C@H]2Cl>>C=C1C[C@H](C(=O)C=C=N)[C@H]1Cl,72.4 ± 0.8
C[C@]12C[C@H](C(=O)[C@H]1C#N)[C@H]2Cl>>C[C@]12C[C@H](C(O)=C1C#N)[C@H]2Cl,77.3 ± 0.8
C[C@]12C[C@H](C(=O)[C@H]1C#N)[C@H]2Cl>>C[C@@]1([C@H](C#N)C=O)C=C[C@H]1Cl,91.6 ± 0.8
FC1([SiH3])N2BCN21>>B=NC(F)([SiH3])N=C,2.4 ± 0.5
FC1([SiH3])N2BCN21>>FBCN1N=C1[SiH3],17.1 ± 0.5
FC1([SiH3])N2BCN21>>F[C]N1CBN1[SiH3],27.0 ± 0.5
FC1([SiH3])N2BCN21>>F[C-]1N2BC[N+]12[SiH3],38.5 ± 0.5
CC1=C(O)CC(N)=NC1C>>C.Cc1cnc(N)cc1O,67.5 ± 0.7
CC1=C(O)CC(N)=NC1C>>C[C@H]1C(=O)CC(N)=N[C@H]1C,68.7 ± 0.7
CC1=C(O)CC(N)=NC1C>>CC1=N[C@]2(N)C[C@]2(O)[C@@H]1C,69.8 ± 0.7
CC1=C(O)CC(N)=NC1C>>CC(=C=O)C(C)/N=C(\C)N,94.3 ± 0.7
CC1=C(O)CC(N)=NC1C>>C/C(O)=C(/C)C(C)N=C=N,99.7 ± 0.7
C/C(O)=C/ON.CC(C)C(C)O>>CC(C)[C@H](C)O[C@@](C)(O)CON,54.5 ± 0.8
CCC(=N/C)/N=C/N=C=O>>C=N/C(CC)=N\CN=C=O,35.2 ± 0.7